Calculated reactions (gas phase, electronic energies; relative to separate molecules; from a machine-learned potential)

CC[N:1]1[CH:2]2C(=C[N:4]1C)[CH2:3]2>>CC/[N:1]=[CH:2]/C(/C=[N:4]/C)=[CH2:3]
broken N1–N4, C2–C3
barrier 32.4 ± 2.2 kcal/mol

CCN1C2[CH2:1][C:2]2=[CH:3]N1C>>CCN1[C@H]2[C@@H:1]3[C@H:2]2[C@@H:3]3N1C
broken C1–H4; formed C1–C3, C2–H4
barrier 52.4 ± 0.7 kcal/mol

CC[N:1]1C2C(=CN1C)[CH2:2]2>>CC[NH+:1]1C2C(=[CH:2]2)[CH-]N1C
broken C2–H3; formed N1–H3
barrier 74.6 ± 0.7 kcal/mol

CC(=O)C#C[CH:1]([CH3:2])[Br:3]>>CC(=O)C#C[CH:1]=[CH2:2].[BrH:3]
broken C1–Br3, C2–H4; formed Br3–H4
barrier 53.1 ± 0.6 kcal/mol

CC(C#C[CH:2](C)Br)=[O:1]>>CC(=C=C=[C:2](C)Br)[OH:1]
broken C2–H3; formed O1–H3
barrier 60.0 ± 0.6 kcal/mol

CC(Br)C#CC([CH3:1])=[O:2]>>CC(Br)C#CC(=[CH2:1])[OH:2]
broken C1–H3; formed O2–H3
barrier 69.0 ± 0.6 kcal/mol

CC(C#[C:2][CH:3](C)[Br:4])=[O:1]>>CC1=C=[C:2]([Br:4])[CH:3](C)[O:1]1
broken C3–Br4; formed O1–C3, C2–Br4
barrier 70.9 ± 0.6 kcal/mol

CC(=O)C#C[CH:1]([CH3:2])[Br:3]>>CC(=O)C#C[CH2:1][CH2:2][Br:3]
broken C1–Br3, C2–H4; formed C1–H4, C2–Br3
barrier 74.1 ± 0.6 kcal/mol

CC(C#[C:2]C(Br)[CH3:3])=[O:1]>>CC(=C=[C:2]1C(Br)[CH2:3]1)[OH:1]
broken C3–H4; formed O1–H4, C2–C3
barrier 77.5 ± 0.6 kcal/mol

C1PC[C:3]1=[O:2].NC1OC(=O)[PH:1]1>>NC1OC(=O)[P:1]1[C:3]1([OH:2])CPC1
broken P1–H4; formed P1–C3, H4–O2
barrier 38.1 ± 0.8 kcal/mol